[1,5] hydrogen shift: 6 computed examples (gas phase, no zero-point energy; closed-shell steps only; from a machine-learned potential, ±2 kJ/mol)

(barrier, reaction energy; kJ/mol)
C#CC(=C=N)COC>>C=C=C(C#N)COC  244  -101
C=C1OC(Cl)N=C1C>>Cc1nc(Cl)oc1C  320  -46
CC1CC=CC=C1OCl>>C[C@@H]1C=CC=C[C@H]1OCl  192  8
C=CC1=C(O)NOC1>>C/C=C1/CONC1=O  87  -82
C#CC(/C=C\O)=C/C>>C=C=C(C=C)/C=C\O  337  5
OC1=C2C(S)=COC12>>O=C1C2=C(S)COC12  169  -28